Computed reactions, easiest found (gas phase, no zero-point energy; reactants and products apart; closed-shell steps only; from a machine-learned potential)

{
 "reactant": "CN(S)C(N)F",
 "reactions_kcal_mol": [
  {
   "product": "CN(S)C=N.F",
   "barrier": 31,
   "reaction_energy": 12,
   "error": 1,
   "type": "loss of hydrogen fluoride"
  },
  {
   "product": "CNS.N=CF",
   "barrier": 61,
   "reaction_energy": 22,
   "error": 1
  },
  {
   "product": "C/N=C(/N)F.S",
   "barrier": 66,
   "reaction_energy": -1,
   "error": 2,
   "type": "loss of hydrogen sulfide"
  }
 ]
}

* * *

{
 "reactant": "C=NC(=C)[C@H](N=O)[C@@H](C)CBr",
 "reactions_kcal_mol": [
  {
   "product": "C[C@@H](CBr)[C@@H](N=O)C1=NCC1",
   "barrier": 39,
   "reaction_energy": 2,
   "error": 1,
   "type": "ring closure (ring of 4)"
  },
  {
   "product": "Br.C=NC(=C)C(N=O)C(=C)C",
   "barrier": 58,
   "reaction_energy": 20,
   "error": 1,
   "type": "loss of hydrogen bromide"
  },
  {
   "product": "C=NC(=C)/C(=N/O)C(C)CBr",
   "barrier": 63,
   "reaction_energy": -18,
   "error": 1,
   "type": "[1,3] hydrogen shift"
  }
 ]
}

* * *

{
 "reactant": "CC(C)C(C)(C)C(C)(O)S",
 "reactions_kcal_mol": [
  {
   "product": "CC(=S)C(C)(C)C(C)C.O",
   "barrier": 39,
   "reaction_energy": 7,
   "error": 1,
   "type": "loss of water"
  },
  {
   "product": "CC(=O)C(C)(C)C(C)C.S",
   "barrier": 41,
   "reaction_energy": 3,
   "error": 1,
   "type": "loss of hydrogen sulfide"
  },
  {
   "product": "C=C(S)C(C)(C)C(C)C.O",
   "barrier": 66,
   "reaction_energy": 11,
   "error": 1,
   "type": "loss of water"
  },
  {
   "product": "CC(C)C(C)C.CC(O)=S",
   "barrier": 77,
   "reaction_energy": 2,
   "error": 1
  },
  {
   "product": "C.CC(C)C(C)(C)C(O)=S",
   "barrier": 83,
   "reaction_energy": -1,
   "error": 2,
   "type": "loss of methane"
  },
  {
   "product": "CSC(=O)C(C)(C)C(C)C.[H][H]",
   "barrier": 102,
   "reaction_energy": 11,
   "error": 1,
   "type": "loss of hydrogen"
  }
 ]
}

* * *

{
 "reactant": "C[C@]1(N)C=N[C@@](C)(S)C1",
 "reactions_kcal_mol": [
  {
   "product": "C[C@]1(N)C=[NH+][C@@](C)([S-])C1",
   "barrier": 34,
   "reaction_energy": 19,
   "error": 1,
   "type": "[1,3] hydrogen shift"
  },
  {
   "product": "CC1=CC(C)(N)C=N1.S",
   "barrier": 58,
   "reaction_energy": 21,
   "error": 1,
   "type": "loss of hydrogen sulfide"
  },
  {
   "product": "C[C@]1(N)CN2S[C@@]2(C)C1",
   "barrier": 67,
   "reaction_energy": 15,
   "error": 2
  },
  {
   "product": "CC(=S)/N=C\\C(C)(C)N",
   "barrier": 73,
   "reaction_energy": 11,
   "error": 1
  },
  {
   "product": "C=C1C=NC(C)(S)C1.N",
   "barrier": 74,
   "reaction_energy": 16,
   "error": 1,
   "type": "loss of ammonia"
  },
  {
   "product": "C[C@]1(S)C[C@@]2(C)N[C@H]2N1",
   "barrier": 75,
   "reaction_energy": 19,
   "error": 1
  }
 ]
}

* * *

{
 "reactant": "Cc1nc(N=O)c(N)o1",
 "reactions_kcal_mol": [
  {
   "product": "CC1=N/C(=N/O)C(=N)O1",
   "barrier": 5,
   "reaction_energy": -8,
   "error": 1,
   "type": "[1,5] hydrogen shift"
  },
  {
   "product": "C=C1NC(N=O)=C(N)O1",
   "barrier": 85,
   "reaction_energy": 21,
   "error": 1,
   "type": "[1,3] hydrogen shift"
  },
  {
   "product": "CC1N=C(N=O)C(=N)O1",
   "barrier": 110,
   "reaction_energy": 22,
   "error": 2,
   "type": "[1,5] hydrogen shift"
  }
 ]
}

* * *

{
 "reactant": "CN=C=C(C)C(C)(Br)CSN",
 "reactions_kcal_mol": [
  {
   "product": "C/N=C1\\NSC[C@](C)(Br)[C@@H]1C",
   "barrier": 52,
   "reaction_energy": -27,
   "error": 1
  }
 ]
}

* * *

{
 "reactant": "C#COCC(F)N(C)C=C",
 "reactions_kcal_mol": [
  {
   "product": "C=C=O.C=CN(C)C(=C)F",
   "barrier": 39,
   "reaction_energy": -21,
   "error": 1,
   "type": "loss of ketene"
  },
  {
   "product": "C#CO/C=C/F.C/C=N\\C",
   "barrier": 75,
   "reaction_energy": 29,
   "error": 1
  }
 ]
}

* * *

{
 "reactant": "C=C1CPCO1.C=C[C@@H]1[C@@H]2C[C@H]12",
 "reactions_kcal_mol": [
  {
   "product": "C[C@H](CC1=CPCO1)[C@H]1[C@H]2C[C@H]21",
   "barrier": 34,
   "reaction_energy": -26,
   "error": 1,
   "type": "addition"
  },
  {
   "product": "C=C1CP(CC[C@@H]2[C@@H]3C[C@H]23)CO1",
   "barrier": 67,
   "reaction_energy": -29,
   "error": 1,
   "type": "addition"
  }
 ]
}

* * *

{
 "reactant": "C[C@H]1C[C@@]1(C)/C=C/Cl",
 "reactions_kcal_mol": [
  {
   "product": "C/C=C\\C(C)=C/CCl",
   "barrier": 58,
   "reaction_energy": -9,
   "error": 2
  },
  {
   "product": "C#C[C@]1(C)C[C@@H]1C.Cl",
   "barrier": 74,
   "reaction_energy": 28,
   "error": 1,
   "type": "loss of hydrogen chloride"
  }
 ]
}

* * *

{
 "reactant": "C=COCSC(=C)N",
 "reactions_kcal_mol": [
  {
   "product": "N[C@]12CSCO[C@H]1C2",
   "barrier": 55,
   "reaction_energy": -5,
   "error": 2
  },
  {
   "product": "C=COCSC(C)=N",
   "barrier": 65,
   "reaction_energy": -6,
   "error": 1,
   "type": "[1,3] hydrogen shift"
  },
  {
   "product": "C=COC[SH+]C(=C)[NH-]",
   "barrier": 67,
   "reaction_energy": 58,
   "error": 1,
   "type": "[1,3] hydrogen shift"
  },
  {
   "product": "C=C=N.C=COCS",
   "barrier": 69,
   "reaction_energy": 29,
   "error": 1
  },
  {
   "product": "C=C1NCCOCS1",
   "barrier": 71,
   "reaction_energy": -10,
   "error": 1
  }
 ]
}

* * *

{
 "reactant": "C=C(C)C(N)=S.O=C1C=C(Cl)C1",
 "reactions_kcal_mol": [
  {
   "product": "C[C@H](C[C@@H]1C(=O)C=C1Cl)C(N)=S",
   "barrier": 31,
   "reaction_energy": -28,
   "error": 1,
   "type": "addition"
  },
  {
   "product": "C[C@]1(C(N)=S)C[C@]2(Cl)C=C(C2)O1",
   "barrier": 40,
   "reaction_energy": 26,
   "error": 1,
   "type": "[4+2] cycloaddition"
  },
  {
   "product": "C[C@]1(C(N)=S)COC2=C[C@]1(Cl)C2",
   "barrier": 54,
   "reaction_energy": 36,
   "error": 1,
   "type": "[4+2] cycloaddition"
  },
  {
   "product": "C=C(C)C(=S)NC1(Cl)C=C(O)C1",
   "barrier": 66,
   "reaction_energy": -8,
   "error": 1,
   "type": "addition"
  }
 ]
}

* * *

{
 "reactant": "C#C/C(=N/CC)C(=C)N",
 "reactions_kcal_mol": [
  {
   "product": "C#CC(/N=C\\C)=C(/C)N",
   "barrier": 34,
   "reaction_energy": -10,
   "error": 1,
   "type": "[1,5] hydrogen shift"
  },
  {
   "product": "C#C/C(N=C)=C(\\N)CC",
   "barrier": 67,
   "reaction_energy": -10,
   "error": 1,
   "type": "[1,5] shift of a group"
  },
  {
   "product": "C=C=C(C(=C)N)N1CC1",
   "barrier": 83,
   "reaction_energy": 12,
   "error": 1
  }
 ]
}